Calculated reactions, lowest barriers found (electronic energies, gas phase; closed-shell steps only; from a machine-learned potential)

CC#Cc1ncccc1C(F)F
  C=C=C=C1N=CC=CC1C(F)F   barrier 82.7 ± 0.8 kcal/mol   reaction energy +39.4 ± 0.8 kcal/mol  ([1,5] hydrogen shift)

* * *

O=[N+]([O-])c1cccnc1Br
  [O-][N+]1=C2C(Br)=NC=CC2O1   barrier 56.8 ± 0.7 kcal/mol   reaction energy +49.4 ± 0.7 kcal/mol  (ring closure (ring of 4))
  [O-][N+]1=C2C=CC=NC2(Br)O1   barrier 58.0 ± 0.7 kcal/mol   reaction energy +46.6 ± 0.7 kcal/mol  (ring closure (ring of 4))
  O=NOc1cccnc1Br   barrier 58.7 ± 0.7 kcal/mol   reaction energy -5.0 ± 0.7 kcal/mol  ([1,2] shift of a group)

* * *

CC(=O)c1ncccc1[N+](=O)[O-]
  CC(=O)c1ncccc1ON=O   barrier 58.0 ± 0.9 kcal/mol   reaction energy -3.5 ± 0.8 kcal/mol  ([1,2] shift of a group)
  CC12N=CC=CC1=[N+]([O-])OC2=O   barrier 61.1 ± 0.9 kcal/mol   reaction energy +14.8 ± 0.8 kcal/mol
  C=C([O-])c1ncccc1[N+](=O)O   barrier 64.1 ± 2.2 kcal/mol   reaction energy +56.5 ± 2.2 kcal/mol  (hydrogen shift)